Calculated reaction path (gas phase, no zero-point energy; from a machine-learned potential, ±3 kJ/mol)

C=C(CO/C=C\F)SC → C=C(CC(F)C=O)SC ([3,3] sigmatropic shift)

Reactant (Å):
C 0.355 -1.949 0.905
C -0.035 -0.678 0.767
C -0.950 -0.257 -0.348
O -0.423 0.828 -1.114
C 0.764 0.632 -1.742
C 1.262 -0.477 -2.281
S 0.611 0.555 1.844
C -0.779 1.696 1.987
F 0.619 -1.660 -2.290
H 0.081 -2.685 0.161
H 0.967 -2.263 1.737
H -1.170 -1.117 -0.978
H -1.886 0.133 0.048
H 1.354 1.532 -1.822
H 2.229 -0.506 -2.752
H -0.452 2.471 2.675
H -1.012 2.148 1.027
H -1.652 1.201 2.404

Transition state (Å), 128 kJ/mol above it:
C 0.766 -1.607 0.312
C -0.142 -0.689 0.811
C -1.321 -0.498 0.096
O -0.647 0.616 -1.372
C 0.610 0.439 -1.517
C 1.162 -0.778 -1.840
S 0.500 0.519 1.917
C -0.690 1.861 1.769
F 0.394 -1.732 -2.401
H 0.398 -2.459 -0.240
H 1.762 -1.676 0.728
H -1.655 -1.303 -0.541
H -2.068 0.216 0.402
H 1.315 1.195 -1.160
H 2.219 -0.931 -1.996
H -0.267 2.689 2.333
H -0.807 2.149 0.726
H -1.650 1.593 2.202

Product (Å), at -90 kJ/mol:
C 0.901 -1.287 -0.076
C -0.253 -0.561 0.562
C -1.522 -0.929 0.369
O 0.794 1.452 -2.221
C 1.448 0.683 -1.571
C 1.182 -0.805 -1.498
S 0.283 0.827 1.491
C -1.252 1.698 1.802
F 0.131 -1.136 -2.315
H 0.691 -2.354 -0.129
H 1.811 -1.162 0.517
H -1.737 -1.789 -0.248
H -2.358 -0.393 0.791
H 2.324 1.012 -0.983
H 2.074 -1.316 -1.876
H -0.981 2.625 2.300
H -1.752 1.922 0.862
H -1.906 1.120 2.450

Changing bonds at start, saddle and product (Å; atoms numbered as listed): C3–O4 1.43, 1.96, 4.21; C1–C6 3.62, 2.34, 1.53


NCSC(=O)C1C=N1 → C=N.OC(=S)C1C=N1

Reactant (Å):
N 0.585 2.268 -1.184
C 1.381 1.735 -0.124
S 0.498 0.777 1.181
C 0.023 -0.603 0.191
O 0.305 -0.721 -0.982
C -0.784 -1.609 0.933
C -1.625 -2.522 0.179
N -0.558 -3.081 0.510
H 0.160 1.518 -1.709
H -0.143 2.875 -0.835
H 2.132 1.065 -0.530
H 1.873 2.533 0.427
H -0.947 -1.435 1.988
H -2.533 -2.713 -0.367

Transition state (Å), 115 kJ/mol above it:
N 0.708 1.927 -1.271
C 1.648 2.077 -0.416
S 0.344 0.642 1.661
C -0.188 -0.463 0.487
O -0.102 -0.359 -0.772
C -0.843 -1.703 0.990
C -1.702 -2.470 0.107
N -0.572 -2.999 0.174
H 0.301 0.873 -1.252
H 0.155 2.730 -1.527
H 2.214 1.210 -0.118
H 1.946 3.054 -0.063
H -0.891 -1.821 2.062
H -2.651 -2.608 -0.385

Product (Å), at 63 kJ/mol:
N 0.886 2.021 -1.198
C 1.502 2.767 -0.372
S 0.512 0.128 1.875
C -0.172 -0.733 0.655
O -0.270 -0.355 -0.598
C -0.777 -2.058 0.902
C -1.776 -2.595 -0.007
N -0.663 -3.110 -0.239
H 0.164 0.535 -0.747
H 0.906 2.395 -2.143
H 1.540 2.454 0.665
H 1.986 3.695 -0.662
H -0.677 -2.435 1.907
H -2.794 -2.622 -0.360

Changing bonds at start, saddle and product (Å; atoms numbered as listed): N1–H9 1.01, 1.13, 1.71; C2–S3 1.84, 2.84, 3.60; O5–H9 2.36, 1.38, 1.00